Calculated reactions, lowest barriers found (gas phase, electronic energies; products apart, ions in contact; ±0.6 kcal/mol)

Reactions of NC(Br)C[O-]
→ N=CCO.[Br-]: Ea = 16.5 kcal/mol, ΔE -40.6 kcal/mol  (loss of bromide)
→ NC(Br)[CH-]O: Ea = 59.1 kcal/mol, ΔE 33.7 kcal/mol  ([1,2] hydrogen shift)


Reactions of C#CC(C)(O)C(N)N
→ C=C=C(C)O.N=CN: Ea = 45.5 kcal/mol, ΔE 10.9 kcal/mol
→ C#CC(C)(O)C=N.N: Ea = 53.7 kcal/mol, ΔE 15.5 kcal/mol  (loss of ammonia)
→ C=C1OC1(C)C(N)N: Ea = 76.7 kcal/mol, ΔE 3.0 kcal/mol
→ C#C.CC(=O)C(N)N: Ea = 79.5 kcal/mol, ΔE 15.3 kcal/mol  (loss of acetylene)